Computed reactions and barriers (electronic energies, gas phase; reactants and products apart; closed-shell steps only; machine-learned potential)

FC1(F)[C@@H]2[C@H]1[CH2:3]2.PC1C(=[CH2:1])C1=[O:2]>>FC1(F)[C@@H]2[C@H]1[C@@H:3]2[CH2:1]C1=C([OH:2])[C@@H]1P
broken C3-H4; formed C1-C3, O2-H4
ΔE -12.0 ± 0.8 kcal/mol; barrier 60.8 ± 0.9 kcal/mol

C[C:1]1=C([NH2:2])SC1.FC[BH-]1C[SH+:3]1>>C[CH:1]1CSC1=[NH:2].FC[BH-]1C[SH+:3]1
broken N2-H4, S3-H5; formed C1-H5, H4-S3
ΔE -9.8 ± 0.8 kcal/mol; barrier 3.8 ± 0.8 kcal/mol

C=[C:1]=[C:2](CC)CC(C)[OH:3]>>C=[C:1]1[C@H:2](CC)C[C@@H](C)[O:3]1
broken O3-H4; formed C1-O3, C2-H4
ΔE -24.8 ± 0.4 kcal/mol; barrier 65.2 ± 0.4 kcal/mol

C=C=C(CC)[CH2:1][CH:2](C)[OH:3]>>C=C=C(CC)/[CH:1]=[CH:2]/C.[OH2:3]
broken C1-H4, C2-O3; formed O3-H4
ΔE 11.1 ± 0.4 kcal/mol; barrier 71.6 ± 0.4 kcal/mol

C=C=C(CC)C[CH:1]([CH3:2])[OH:3]>>C=C=C(CC)C[CH:1]=[CH2:2].[OH2:3]
broken C1-O3, C2-H4; formed O3-H4
ΔE 16.5 ± 0.4 kcal/mol; barrier 72.9 ± 0.4 kcal/mol

C=C=C(CC)C[CH:1]([CH3:2])[OH:3]>>C=C=C(CC)C[CH:1]=[O:3].[CH4:2]
broken C1-C2, O3-H4; formed C2-H4
ΔE 13.4 ± 0.4 kcal/mol; barrier 92.3 ± 0.4 kcal/mol

C/[CH:1]=C1\CC[CH2:2][O:3][CH2:4]1>>C[CH2:1]C(CC[CH:2]=[O:3])=[CH2:4]
broken C2-H5, O3-C4; formed C1-H5
ΔE 0.7 ± 0.3 kcal/mol; barrier 59.6 ± 0.3 kcal/mol

C/C=C1\CC[CH2:1][O:2][CH2:3]1>>C/C=C(\CC[CH:1]=[O:2])[CH3:3]
broken C1-H4, O2-C3; formed C3-H4
ΔE -0.9 ± 0.3 kcal/mol; barrier 77.8 ± 2.0 kcal/mol

C/[CH:1]=[C:2]1\CCCO[CH2:3]1>>C[C@@H:1]1[C@H:2]2CCCO[C@@H:3]12
broken C3-H4; formed C1-C3, C2-H4
ΔE 9.5 ± 0.3 kcal/mol; barrier 82.4 ± 0.3 kcal/mol

CNC(C)[CH:1]1[S:2][CH2:3][S:4]1>>CNC(C)[CH:1]=[S:2].[CH2:3]=[S:4]
broken C1-S4, S2-C3
ΔE 29.7 ± 0.6 kcal/mol; barrier 44.9 ± 2.1 kcal/mol

CNC(C)[CH:1]1[S:2]C[S:3]1>>CNC(C)[CH-:1][S+:3]1C[S:2]1
broken C1-S2; formed S2-S3
ΔE 30.6 ± 0.6 kcal/mol; barrier 45.9 ± 2.1 kcal/mol

CC([NH:1]C)[CH:2]1SC[S:3]1>>CC1[NH+:1](C)[CH:2]1SC[S-:3]
broken C2-S3; formed N1-C2
ΔE 38.6 ± 0.6 kcal/mol; barrier 49.9 ± 0.6 kcal/mol

CN[CH:1]([CH3:2])[CH:3]1SC[S:4]1>>CN[C@@H:1]1[C@H:3]([CH3:2])SC[S:4]1
broken C1-C2, C3-S4; formed C1-S4, C2-C3
ΔE -17.7 ± 0.6 kcal/mol; barrier 66.2 ± 0.6 kcal/mol

CN[CH:1]([CH3:2])[CH:3]1SC[S:4]1>>CN[C@@H:1]1[C@@H:3]([CH3:2])SC[S:4]1
broken C1-C2, C3-S4; formed C1-S4, C2-C3
ΔE -16.4 ± 0.6 kcal/mol; barrier 67.2 ± 0.6 kcal/mol

C=CN(C)[C:1]1(C)C=C[CH2:2]1>>C=CN(C)/[C:1](C)=C/C=[CH2:2]
broken C1-C2
ΔE -14.7 ± 0.6 kcal/mol; barrier 26.5 ± 0.6 kcal/mol